Computed reactions, easiest found (electronic energies, gas phase; relative to separate molecules; products apart, ions in contact; closed-shell steps only; from a machine-learned potential)

Reactions of N.O.O=S(=O)(Cl)CCF

| product | barrier (kcal/mol) | reaction energy (kcal/mol) |
|---|---|---|
| O=S(=O)(O)CCF.[Cl-].[NH4+] | 31.0 ± 0.6 | -24.2 ± 0.6 |

---

Reactions of CC(=O)CS(=O)(=O)Cl.N

| product | barrier (kcal/mol) | reaction energy (kcal/mol) |
|---|---|---|
| CC(N)(O)CS(=O)(=O)Cl | 27.2 ± 0.6 | -10.9 ± 0.6 |
| CC1(N)CS(=O)(O)(Cl)O1 | 32.9 ± 0.6 | 28.1 ± 0.6 |
| CC(=O)CS(N)(=O)(O)Cl | 54.2 ± 0.7 | 26.4 ± 0.6 |
| CC(=O)CS(=N)(=O)O.Cl | 71.3 ± 0.6 | 19.3 ± 0.6 |

---

Reactions of Nc1ccccc1.O=S(=O)(Cl)CB(O)O

| product | barrier (kcal/mol) | reaction energy (kcal/mol) |
|---|---|---|
| [Cl-].[NH2+]=C1C=CC=CC1S(=O)(=O)CB(O)O | 40.6 ± 2.3 | 14.8 ± 1.1 |
| Cl.O=S(O)(CB(O)O)=Nc1ccccc1 | 52.9 ± 1.1 | 20.2 ± 1.1 |

---

Reactions of CS(=O)CS(=O)(=O)Cl.Nc1ccccc1

| product | barrier (kcal/mol) | reaction energy (kcal/mol) |
|---|---|---|
| CS(=O)C=S(=O)([O-])Cl.[NH2+]=C1C=CC=CC1 | 30.7 ± 1.1 | 24.8 ± 1.1 |

---

Reactions of CS(=O)(=O)Cl.Nc1ccccc1

| product | barrier (kcal/mol) | reaction energy (kcal/mol) |
|---|---|---|
| CNc1ccccc1.O=S(O)Cl | 59.7 ± 0.9 | 6.1 ± 0.8 |
| CS1(=O)(Cl)OC2C=CC1C(N)=C2 | 73.0 ± 0.8 | 69.8 ± 0.8 |
| C=S(=O)(Cl)OC1CC=CC=C1N | 73.1 ± 0.8 | 59.1 ± 0.8 |

---

Reactions of B.O=S(=O)(Cl)CCCO

| product | barrier (kcal/mol) | reaction energy (kcal/mol) |
|---|---|---|
| BCl.O=[SH](=O)CCCO | 26.7 ± 0.6 | -27.2 ± 0.6 |